Calculated reaction energies (gas phase, electronic energies; machine-learned potential, ±0.6 kcal/mol)

Start: CO/C(C)=C/N1CO1
- C=C(/C=N\CO)OC: ΔE = -41 kcal/mol